Computed reactions, easiest found (gas phase, no zero-point energy; reactants and products apart; closed-shell steps only)

Start: C=C(C)C(C)(C)C(N)CC
1. C=C(C)C(C)C.CCC=N; Ea = 96.2 ± 0.7 kcal/mol; energy change +16.7 ± 0.7 kcal/mol
2. CC1(C)CCC(N)C1(C)C; Ea = 112.0 ± 2.1 kcal/mol; energy change -16.5 ± 0.7 kcal/mol
Start: C=NC1CCNNC1
1. C=N[C-]1CCN[NH2+]C1; Ea = 69.7 ± 0.6 kcal/mol; energy change +61.2 ± 0.6 kcal/mol  (hydrogen shift)
2. C=NC1[CH-]N[NH2+]CC1; Ea = 70.2 ± 0.6 kcal/mol; energy change +67.9 ± 0.6 kcal/mol  (hydrogen shift)
3. C=NC1C[CH-][NH2+]NC1; Ea = 88.0 ± 0.6 kcal/mol; energy change +59.1 ± 0.6 kcal/mol  ([1,2] hydrogen shift)
4. C=NNCC(C)N=C; Ea = 108.3 ± 0.6 kcal/mol; energy change +9.4 ± 0.6 kcal/mol
Start: CC(C)C1(C)CSCO1
1. C=C(CSCO)C(C)C; Ea = 63.5 ± 0.6 kcal/mol; energy change +12.1 ± 0.6 kcal/mol
2. CC(C)=C(C)CSCO; Ea = 69.5 ± 0.6 kcal/mol; energy change +11.6 ± 0.7 kcal/mol
3. C/C(=C\SCO)C(C)C; Ea = 73.2 ± 0.6 kcal/mol; energy change +11.3 ± 0.6 kcal/mol
4. C=O.CC(C)C1(C)CS1; Ea = 75.2 ± 0.7 kcal/mol; energy change +26.5 ± 0.6 kcal/mol  (loss of formaldehyde)
5. C=C(OCSC)C(C)C; Ea = 93.8 ± 0.6 kcal/mol; energy change +17.6 ± 0.6 kcal/mol
Start: CC(=O)CN(C#[NH+])[N+](=O)[O-]
1. CC(=[OH+])CN(C#N)[N+](=O)[O-]; Ea = 25.6 ± 0.7 kcal/mol; energy change +8.4 ± 0.7 kcal/mol  ([1,6] hydrogen shift)
2. C=C(O)CN(C#[NH+])[N+](=O)[O-]; Ea = 73.9 ± 0.7 kcal/mol; energy change +11.0 ± 0.7 kcal/mol  ([1,3] hydrogen shift)
Start: NC(N)(O)C1=CONC1
1. N.NC(=O)C1=CONC1; Ea = 39.7 ± 0.6 kcal/mol; energy change -5.7 ± 0.6 kcal/mol  (loss of ammonia)
2. N=C(N)C1=CONC1.O; Ea = 42.0 ± 0.6 kcal/mol; energy change +4.9 ± 0.6 kcal/mol  (loss of water)
3. NC1(N)OC12CNOC2; Ea = 74.5 ± 0.7 kcal/mol; energy change +14.6 ± 0.6 kcal/mol
Start: CN/C=N/N.N=COCO
1. CN(/C=N/N)C(N)OCO; Ea = 50.9 ± 0.7 kcal/mol; energy change -9.2 ± 0.7 kcal/mol  (addition)
Start: C=CC(C)(N=N)C(C)C
1. C/C=C(\C)C(C)C.N#N; Ea = 10.3 ± 0.6 kcal/mol; energy change -55.5 ± 0.7 kcal/mol  (loss of nitrogen)
2. C=C/C(C)=N\N.C=CC; Ea = 47.5 ± 0.6 kcal/mol; energy change +14.8 ± 0.6 kcal/mol  (loss of propene)
3. C/C=C(\C)N=N.C=CC; Ea = 54.0 ± 0.6 kcal/mol; energy change +17.3 ± 0.6 kcal/mol  (loss of propene)
4. C#C.C/C(=N\N)C(C)C; Ea = 60.4 ± 0.6 kcal/mol; energy change +29.9 ± 0.6 kcal/mol  (loss of acetylene)
5. C[C@H]1C[C@@H](C)[C@]1(C)N=N; Ea = 97.2 ± 0.6 kcal/mol; energy change -2.8 ± 0.6 kcal/mol
Start: CB1CC=CC1.Cl[C@H](Br)[C@@H]1CO1
1. C=C/C=C\B(C)OCCC(Cl)Br; Ea = 31.5 ± 2.2 kcal/mol; energy change -57.0 ± 0.8 kcal/mol
2. CB1C/C=C\CC[C@@H]([C@H](Cl)Br)O1; Ea = 40.8 ± 0.9 kcal/mol; energy change -72.3 ± 0.8 kcal/mol
3. C=C[C@H](CB(C)Cl)[C@H](Br)[C@@H]1CO1; Ea = 46.2 ± 0.8 kcal/mol; energy change -39.2 ± 0.8 kcal/mol
4. C[C@@H](COB1CC=CC1)[C@H](Cl)Br; Ea = 46.3 ± 0.9 kcal/mol; energy change -68.2 ± 0.8 kcal/mol
5. CB1CC[C@H]([C@@](Cl)(Br)[C@@H]2CO2)C1; Ea = 72.3 ± 0.8 kcal/mol; energy change -26.5 ± 0.8 kcal/mol  (addition)
Start: C/C=C/C(=N\C)OCC
1. C=N/C(=C\CC)OCC; Ea = 42.5 ± 0.6 kcal/mol; energy change +9.4 ± 0.6 kcal/mol  ([1,5] hydrogen shift)
2. C/C=C/C(=O)NC.C=C; Ea = 48.0 ± 0.6 kcal/mol; energy change +3.8 ± 0.6 kcal/mol  (loss of ethylene)
3. CCOC1=CC(C)N1C; Ea = 60.0 ± 0.6 kcal/mol; energy change +21.9 ± 0.6 kcal/mol  (ring closure (ring of 4))
4. C/C=C/C(O)=N\C.C=C; Ea = 70.5 ± 0.7 kcal/mol; energy change +17.0 ± 0.6 kcal/mol  (loss of ethylene)
5. C=CC=C=NC.CCO; Ea = 92.4 ± 0.7 kcal/mol; energy change +35.9 ± 0.6 kcal/mol  (loss of ethanol)
Start: C=CCC1(O)CN=C=C(N)C1
1. C=CC[C@@]1(O)C[C@](N)(C#N)C1; Ea = 29.8 ± 2.1 kcal/mol; energy change -38.5 ± 0.8 kcal/mol  ([1,3] shift of a group)
2. C=CCC(=O)CC(N)[C]N=C; Ea = 40.7 ± 0.8 kcal/mol; energy change +1.1 ± 0.8 kcal/mol
3. C=CCC(=O)CN[C]C(=C)N; Ea = 43.1 ± 0.8 kcal/mol; energy change +1.4 ± 0.8 kcal/mol
4. C=CC.NC1=C=NCC(=O)C1; Ea = 46.0 ± 0.8 kcal/mol; energy change +12.5 ± 0.8 kcal/mol  (loss of propene)
5. C=CCC(=O)C/C(N)=[C-]\[NH+]=C; Ea = 51.8 ± 0.8 kcal/mol; energy change +17.4 ± 0.8 kcal/mol
6. C=CCC1=CN=C=C(N)C1.O; Ea = 74.9 ± 0.8 kcal/mol; energy change +15.6 ± 0.8 kcal/mol  (loss of water)
Start: C[C@]1(CN)C(=O)C[C@@H]1CCN
1. C[C@@]1(CN)[C@@H](CCN)[C@H]1C=O; Ea = 79.3 ± 0.8 kcal/mol; energy change +9.0 ± 0.8 kcal/mol
2. C[C@]1(CN)C[C@@H]1CCN.[C-]#[O+]; Ea = 79.8 ± 2.1 kcal/mol; energy change +11.6 ± 0.8 kcal/mol  (loss of carbon monoxide)
3. C[C@]1([C@H](CC=O)CCN)CN1; Ea = 88.8 ± 2.1 kcal/mol; energy change +13.5 ± 0.8 kcal/mol
4. C=N.C[C@@H]1C(=O)C[C@@H]1CCN; Ea = 103.1 ± 0.8 kcal/mol; energy change +25.0 ± 0.8 kcal/mol
5. C=N.C[C@H]1CC(=O)[C@]1(C)CN; Ea = 106.9 ± 0.8 kcal/mol; energy change +22.7 ± 0.8 kcal/mol
Start: N[C@]12CCC[C@H](CS1)C2
1. N=C1CCCC(CS)C1; Ea = 46.0 ± 0.6 kcal/mol; energy change +12.9 ± 0.6 kcal/mol
2. NC1=CCCC(CS)C1; Ea = 53.0 ± 0.6 kcal/mol; energy change +15.3 ± 0.6 kcal/mol
3. NC1=CC(CS)CCC1; Ea = 54.7 ± 0.7 kcal/mol; energy change +14.8 ± 0.6 kcal/mol
4. CCCC1C=C(N)SC1; Ea = 87.4 ± 2.1 kcal/mol; energy change +17.8 ± 0.6 kcal/mol
5. CCCC1CSC(=N)C1; Ea = 100.3 ± 0.6 kcal/mol; energy change +9.9 ± 0.6 kcal/mol
6. CC1CCCC(=N)SC1; Ea = 101.2 ± 0.6 kcal/mol; energy change +17.2 ± 0.7 kcal/mol
7. N[C-]1CCCC2C[S+]1C2; Ea = 104.9 ± 2.1 kcal/mol; energy change +79.3 ± 0.6 kcal/mol  ([1,2] shift of a group)